Calculated reaction energies (gas phase, electronic energies; products apart; from a machine-learned potential, ±3 kJ/mol)

{"reactant": "CC(=O)CC(=O)OCCS", "reactions_kj_mol": [{"product": "CC(=O)CC(=O)SCCO", "reaction_energy": 25}, {"product": "C=CS.CC(=O)CC(=O)O", "reaction_energy": 62}, {"product": "C/C(O)=C\\C(=O)OCCS", "reaction_energy": 21, "type": "[1,3] hydrogen shift"}, {"product": "C/C(O)=C/C(=O)OCCS", "reaction_energy": -14}, {"product": "C=C(O)CC(=O)OCCS", "reaction_energy": 38, "type": "[1,3] hydrogen shift"}, {"product": "C=COC(=O)CC(C)=O.S", "reaction_energy": 90, "type": "loss of hydrogen sulfide"}, {"product": "C=S.COC(=O)CC(C)=O", "reaction_energy": 120}, {"product": "CC(=O)CC1OCCSO1", "reaction_energy": 103}]}

---

{"reactant": "C=C(C)C1=CC(C)[BH2-][S+]=N1", "reactions_kj_mol": [{"product": "C=C(C)C1=NSBC1CC", "reaction_energy": -202}]}

---

{"reactant": "C=CSC(CC)[Si](C)(C)N", "reactions_kj_mol": [{"product": "C/C=C\\[Si](C)(C)N.CC=S", "reaction_energy": 87}, {"product": "CCC1SCCN[Si]1(C)C", "reaction_energy": -48}, {"product": "C=CS[C@H](CC)[Si@@]([CH2-])(C)[NH3+]", "reaction_energy": 228, "type": "[1,3] hydrogen shift"}, {"product": "C=CS[Si@](C)(N)[C@@H](C)CC", "reaction_energy": -57}, {"product": "C=C.CCC(=S)[Si](C)(C)N", "reaction_energy": 90, "type": "loss of ethylene"}, {"product": "C.C=CSC(CC)[Si](C)=N", "reaction_energy": 209, "type": "loss of methane"}, {"product": "C=CSCCC.C[Si](C)=N", "reaction_energy": 210}, {"product": "C[C@H]1CC[C@@H]([Si](C)(C)N)S1", "reaction_energy": -93}, {"product": "CC[C@H]1SCCC[Si@@]1(C)N", "reaction_energy": -75}]}

---

{"reactant": "C#CC/N=C\\C=C", "reactions_kj_mol": [{"product": "C#C/C=N/C=C\\C", "reaction_energy": -28, "type": "[1,5] hydrogen shift"}, {"product": "C=C1C=NCC1=C", "reaction_energy": -166}]}